Calculated reactions, lowest barriers found (gas phase, no zero-point energy; reactants and products apart; machine-learned potential, ±0.03 eV)

reaction, barrier, reaction energy (eV)
CC(S)/C=N/O.CN[SiH](C)N >> CN[Si@@](C)(N)/[N+]([O-])=C\[C@H](C)S.[H][H]  1.29  -0.01
CC(S)/C=N/O.CN[SiH](C)N >> CN[Si@@H](N)N(O)[C@H](C)[C@@H](C)S  2.74  -0.90